Isomers by computed energy, kJ/mol (gas phase, electronic energies; best shapes found)

| isomer | energy |
|---|---|
| COC1=C(P)SCC1 | 0 |
| CO/C(P)=C1\CCS1 | 76 ± 2 |
| C/[O+]=C(\P)C1([S-])CC1 | 240 ± 2 |

| isomer | energy |
|---|---|
| C=CO/C=N/SCC(C)=O | 0 |
| C=C(C)O/C=N/SCC=O | 18 ± 9 |
| C=C1CCCOC(N=S)O1 | 104 ± 9 |
| C=COC(N=S)OC(=C)C | 162 ± 9 |